Isomers, calculated energies in kcal/mol (gas phase, no zero-point energy; best shapes found; from a machine-learned potential)

NNC(N)C=O  0.0
N=CC(O)NN  6.6 ± 0.4
NN[C@H]1N[C@@H]1O  20.9 ± 0.4
NN[CH-]/[NH+]=C/O  50.1 ± 0.4

---

C/C=C1\NNCC1CF  0.0
C=NN/C(=C\C)CCF  8.6 ± 0.6
C[C@H]1[C@H]2[C@@H](CF)CNN21  16.9 ± 0.6
CC[C@]12NN1C[C@H]2CF  23.2 ± 0.6

---

CC(C)OC(=O)CS(C)=O  0.0
CC(C)O/C(O)=C/S(C)=O  15.7 ± 0.7
CC(C)O/C([O-])=C/[S+](C)O  15.8 ± 0.7
[CH2-][S+](C)OC(=O)OC(C)C  20.9 ± 0.7
[CH2-][S+](O)CC(=O)OC(C)C  29.3 ± 0.7
[CH2-][S+]1CC(O)(OC(C)C)O1  40.9 ± 0.7

---

C/C=C\N=C(/C)F  0.0
C/C=C1\NC1(C)F  26.9 ± 0.5
C[C@H]1C(=N)[C@]1(C)F  28.5 ± 0.5

---

O=C1NC([SiH3])=CC1CO  0.0
C=CC(=O)NC([SiH3])C=O  10.4 ± 0.6
O=C1N[C@H]([SiH3])[C@H]2OC[C@@H]12  15.7 ± 0.6
OC1=N[C@H]([SiH3])[C@H]2OC[C@@H]12  26.1 ± 0.6
N=C([SiH3])[C@H]1OC[C@H]1C=O  45.7 ± 0.7

---

N#CNC(F)(S)CF  0.0
N#CC(F)(CF)NS  7.3 ± 0.6
FCC1(F)[C]NSN1  41.8 ± 0.6

---

C=CCCC(=O)OC(C)C  0.0
CC(C)OC1=CCC(C)O1  14.6 ± 0.4
C=CCOC(=C)OC(C)C  37.2 ± 0.4

---

[OH+]=C/C=C/c1ccco1  0.0
C1=CC2=[O+]C=CC2OC1  26.4 ± 0.4
OCC=C=C1C=CC=[O+]1  34.6 ± 0.4
[OH+]=CC=C=C1CC=CO1  49.0 ± 0.4
C#Cc1ccc[o+]1CO  66.0 ± 0.4

---

CC1(N)CCCN1  0.0
CC(=N)CCCN  8.0 ± 0.5
CC1(N)C[CH-]C[NH2+]1  67.4 ± 0.5

---

CN=C=C(C(C)=O)C([SiH3])CN  0.0
CN=C=C1[C@H]([SiH3])CN[C@@]1(C)O  2.4 ± 0.8
CN=C=CC([SiH3])C/N=C(/C)O  7.4 ± 0.8